Calculated reactions and barriers (gas phase, no zero-point energy; reactants and products apart; closed-shell steps only; from a machine-learned potential)

C1[C@H]2N[C@H]2[CH:2]=[CH:1]1.OC/[N:3]=C/[SH:4] → OC[N:3](C=[S:4])[C@@H:1]1C[C@H]2N[C@H]2[CH2:2]1 (addition): broken S4–H5; formed C1–N3, C2–H5; barrier 27.4 ± 0.8 kcal/mol, reaction energy -34.3 ± 0.8 kcal/mol

C1[C@H]2N[C@H]2[CH:2]=[CH:1]1.O[CH2:3]/N=[CH:4]/S → O/[CH:3]=N/[C@H:4](S)[C@@H:1]1C[C@H]2N[C@H]2[CH2:2]1 (addition): broken C3–H5; formed C1–C4, C2–H5; barrier 31.0 ± 0.8 kcal/mol, reaction energy -34.3 ± 0.8 kcal/mol

C1=C[C@@H]2N[C@@H]2C1.OC/[N:1]=C/[SH:2] → C1=C[C@@H]2N[C@@H]2C1.OC[NH:1]C=[S:2] ([1,3] hydrogen shift): broken S2–H3; formed N1–H3; barrier 41.5 ± 0.8 kcal/mol, reaction energy -13.2 ± 0.8 kcal/mol

C1[C@H]2N[C@H]2[CH:2]=[CH:1]1.OC/N=C/[SH:3] → OC/N=C/[S:3][C@H:2]1[C@@H]2N[C@@H]2C[CH2:1]1 (addition): broken S3–H4; formed C1–H4, C2–S3; barrier 46.1 ± 0.8 kcal/mol, reaction energy -25.1 ± 0.8 kcal/mol

C1[C@H]2N[C@H]2[CH:2]=[CH:1]1.OC/N=C/[SH:3] → OC/N=C/[S:3][C@@H:1]1C[C@H]2N[C@H]2[CH2:2]1 (addition): broken S3–H4; formed C1–S3, C2–H4; barrier 52.6 ± 0.8 kcal/mol, reaction energy -25.0 ± 0.8 kcal/mol

* * *

C[C:4]#[C:3][CH2:1]C(C(F)(F)F)=[S:2] → C[c:4]1[s:2]c(C(F)(F)F)[cH:1][cH:3]1 (rearrangement): broken C1–H5; formed S2–C4, C3–H5; barrier 39.7 ± 0.7 kcal/mol, reaction energy -52.9 ± 0.7 kcal/mol

FC(F)(F)[C:1](C[C:3]#C[CH3:4])=[S:2] → FC(F)(F)[C:1]1([SH:2])C[C:3]1=C=[CH2:4] (rearrangement): broken C4–H5; formed C1–C3, S2–H5; barrier 43.3 ± 0.7 kcal/mol, reaction energy 14.9 ± 0.7 kcal/mol

C[C:3]#C[CH2:2][C:1](=S)C(F)(F)F → C[C:3](=C=[CH2:2])[C:1](=S)C(F)(F)F ([1,3] shift of a group): broken C1–C2; formed C1–C3; barrier 52.6 ± 0.7 kcal/mol, reaction energy -3.8 ± 0.7 kcal/mol

CC#C[CH2:1]C(C(F)(F)F)=[S:2] → CC#C/[CH:1]=C(\C(F)(F)F)[SH:2] ([1,3] hydrogen shift): broken C1–H3; formed S2–H3; barrier 56.3 ± 0.7 kcal/mol, reaction energy -1.8 ± 0.7 kcal/mol

C[C:4]#[C:3]C[C:1](C(F)(F)F)=[S:2] → C[C:4]1=[C:1](C(F)(F)F)C[C:3]1=[S:2] (rearrangement): broken C1–S2; formed C1–C4, S2–C3; barrier 88.6 ± 0.7 kcal/mol, reaction energy -17.0 ± 0.7 kcal/mol

* * *

CCCC[CH2:1][CH2:2][S:3]C → CCCC[CH:1]=[CH2:2].C[SH:3] (loss of methanethiol): broken C1–H4, C2–S3; formed S3–H4; barrier 76.5 ± 2.1 kcal/mol, reaction energy 23.1 ± 0.6 kcal/mol

CSCCC[CH2:3][CH2:2][CH3:1] → CSCCC[CH3:3].[CH2:1]=[CH2:2] (loss of ethylene): broken C1–H4, C2–C3; formed C3–H4; barrier 95.3 ± 2.1 kcal/mol, reaction energy 25.6 ± 0.6 kcal/mol

* * *

N[C@@]12C[NH:1][C@@H:2]1[O:3]N2 → NC1(N[OH:3])C[N:1]=[CH:2]1 (rearrangement): broken N1–H4, C2–O3; formed O3–H4; barrier 57.7 ± 0.5 kcal/mol, reaction energy -6.8 ± 0.5 kcal/mol

C1N[C@H:3]2ON[C@@:2]12[NH2:1] → C1N[CH2:3]ON[C:2]1=[NH:1] (rearrangement): broken N1–H4, C2–C3; formed C3–H4; barrier 75.9 ± 0.6 kcal/mol, reaction energy -27.3 ± 0.5 kcal/mol

* * *

FC(F)[C:1]([CH2:2][Br:4])=[S:3] → FC(F)[C:1]1([Br:4])[CH2:2][S:3]1 (rearrangement): broken C2–Br4; formed C1–Br4, C2–S3; barrier 45.3 ± 0.5 kcal/mol, reaction energy -1.1 ± 0.5 kcal/mol

F[CH:3]([C:1](CBr)=[S:2])[F:4] → F[C@H:3]1[C@:1](CBr)([F:4])[S:2]1 (rearrangement): broken C3–F4; formed C1–F4, S2–C3; barrier 60.7 ± 0.5 kcal/mol, reaction energy 4.1 ± 0.5 kcal/mol

F[CH:2](C(CBr)=[S:1])[F:3] → F/[CH:2]=C(\CBr)[S:1][F:3] ([1,3] shift of a group): broken C2–F3; formed S1–F3; barrier 66.3 ± 0.5 kcal/mol, reaction energy 16.4 ± 0.5 kcal/mol

FC(F)C([CH2:1]Br)=[S:2] → FC(F)/C(=[CH:1]/Br)[SH:2] ([1,3] hydrogen shift): broken C1–H3; formed S2–H3; barrier 66.6 ± 0.5 kcal/mol, reaction energy -1.3 ± 0.5 kcal/mol

F[CH:2](F)C(CBr)=[S:1] → F[C:2](F)=C(CBr)[SH:1] ([1,3] hydrogen shift): broken C2–H3; formed S1–H3; barrier 69.3 ± 0.5 kcal/mol, reaction energy 2.7 ± 0.5 kcal/mol

F[CH:3](C([CH2:1]Br)=[S:2])[F:4] → F[CH:3]1/C(=[CH:1]\Br)[S:2]1.[FH:4] (loss of hydrogen fluoride): broken C1–H5, C3–F4; formed S2–C3, F4–H5; barrier 73.9 ± 0.6 kcal/mol, reaction energy 25.7 ± 0.5 kcal/mol

* * *

CS(=O)C(=S)[CH2:1]S(C)=[O:2] → CS(=O)/C([S-])=[CH:1]/[S+](C)[OH:2] ([1,3] hydrogen shift): broken C1–H3; formed O2–H3; barrier 38.8 ± 0.6 kcal/mol, reaction energy 3.5 ± 0.7 kcal/mol

CS(=O)C[C:1](=[S:2])[S:3](C)=[O:4] → CS(=O)C[C:1][S:2][O:4][S:3]C ([2,2] sigmatropic shift): broken C1–S3; formed S2–O4; barrier 39.9 ± 0.6 kcal/mol, reaction energy 35.4 ± 0.6 kcal/mol

CS(C(=S)[CH2:1][S:3](=O)[CH3:4])=[O:2] → C[S+](C([S-])=[CH2:1])[OH:2].O=[S:3]=[CH2:4] (fragmentation): broken C1–S3, C4–H5; formed O2–H5; barrier 47.1 ± 0.7 kcal/mol, reaction energy 24.5 ± 0.6 kcal/mol

CS(=O)C(=S)[CH2:1]S(C)=[O:2] → CS(=O)/C([S-])=[CH:1]\[S+](C)[OH:2] ([1,3] hydrogen shift): broken C1–H3; formed O2–H3; barrier 51.0 ± 0.6 kcal/mol, reaction energy 4.4 ± 0.7 kcal/mol

CS(=O)CC(=S)S([CH3:1])=[O:2] → CS(=O)CC([S-])=S(=[CH2:1])=[OH+:2] ([1,3] hydrogen shift): broken C1–H3; formed O2–H3; barrier 54.1 ± 0.6 kcal/mol, reaction energy 29.3 ± 0.7 kcal/mol

* * *

S=C(Cc1ccccc1)C(O[CH3:2])=[O:1] → [S-]/C(Cc1ccccc1)=C(\[O+]=[CH2:2])[OH:1] ([1,4] hydrogen shift): broken C2–H3; formed O1–H3; barrier 64.2 ± 0.9 kcal/mol, reaction energy 57.9 ± 2.2 kcal/mol

COC(C(Cc1cccc[cH:3]1)=[S:1])=[O:2] → CO/C(=C1\Cc2cccc[c:3]2[S:1]1)[OH:2] (rearrangement): broken C3–H4; formed S1–C3, O2–H4; barrier 68.6 ± 1.0 kcal/mol, reaction energy 5.1 ± 0.9 kcal/mol

* * *

C[Si](C)(C)[CH2:1]C(c1ccco1)=[S:2] → C[Si](C)(C)/[CH:1]=C(/c1ccco1)[SH:2] ([1,3] hydrogen shift): broken C1–H3; formed S2–H3; barrier 54.7 ± 0.8 kcal/mol, reaction energy 8.0 ± 0.8 kcal/mol

C[Si](C)(C)[CH2:1]C(=[S:2])[c:3]1occ[cH:4]1 → C[Si](C)(C)/[CH:1]=C1/[S:2][C:3]12OC=C[CH2:4]2 (rearrangement): broken C1–H5; formed S2–C3, C4–H5; barrier 76.6 ± 0.8 kcal/mol, reaction energy 30.8 ± 0.8 kcal/mol

C[Si](C)(CC(=S)[c:1]1cc[cH:2]o1)[CH3:3] → C[Si]1(C)CC(=S)[C@H:1]2C=C[C@@H:2](O2)[CH2:3]1 (rearrangement): broken C3–H4; formed C1–H4, C2–C3; barrier 92.9 ± 0.8 kcal/mol, reaction energy 46.9 ± 0.8 kcal/mol

C[Si:1](CC(=S)c1ccco1)([CH3:2])[CH3:3] → C[Si:1](CC(=S)c1ccco1)=[CH2:2].[CH4:3] (loss of methane): broken Si1–C3, C2–H4; formed C3–H4; barrier 98.1 ± 0.8 kcal/mol, reaction energy 53.6 ± 0.8 kcal/mol

C[Si](C)(C)[CH2:1]C(=[S:2])[c:3]1cc[cH:4][o:5]1 → C[Si](C)(C)[C@@H:1]1C2=[C:3](C=C[C@H:4]1[OH:5])[S:2]2 (rearrangement): broken C1–H6, C3–O5; formed C1–C4, S2–C3, O5–H6; barrier 127.6 ± 1.0 kcal/mol, reaction energy 59.0 ± 0.8 kcal/mol